Computed reactions, easiest found (gas phase, no zero-point energy; relative to separate molecules; from a machine-learned potential, ±0.8 kcal/mol)

reaction, barrier, reaction energy (kcal/mol)
CC(C)=C=C=O.N/C(=C\P)CF>>CC(C)C(=C=O)C(N)(C=P)CF,17.8,-24.8
CC(C)=C=C=O.N/C(=C\P)CF>>CC(C)(C=C=O)C(P)/C(N)=C/F,20.6,-26.5
CC(C)=C=C=O.N/C(=C\P)CF>>C=C(C)C(=C=O)C(N)(CF)CP,29.7,-26.6
CC[C@@H]1BCCN[C@@H]1NC>>CCC1=[BH-]CC[NH2+]C1NC,43.7,+24.1
CC[C@@H]1BCCN[C@@H]1NC>>CCB1CCNC(NC)C1,53.8,-11.2